Calculated reactions and barriers (electronic energies, gas phase; relative to separate molecules; products apart, ions in contact; closed-shell steps only)

CS/[C:1](C)=C(/S)[O:2][NH:3]S>>CS[C:1](C)(C(S)=[O:2])[NH:3]S
broken O2-N3; formed C1-N3
Ea = 43 ± 3 kJ/mol, ΔE = -226 ± 3 kJ/mol

CS/C(C)=C(/S)[O:1][NH:2]S>>CS/C(C)=C(/S)[O-:1].[SH+]=[NH:2]
broken O1-N2
Ea = 48 ± 3 kJ/mol, ΔE = -13 ± 9 kJ/mol

CS/C(C)=[C:1](/[SH:2])[O:3]NS>>CSC(C)=[C:1]=[S:2].SN[OH:3]
broken C1-O3, S2-H4; formed O3-H4
Ea = 159 ± 3 kJ/mol, ΔE = 73 ± 3 kJ/mol

OCCC(=[CH2:1])[O:2][CH2:3][OH:4]>>OCCC([CH3:1])=[O:2].[CH2:3]=[O:4]
broken O2-C3, O4-H5; formed C1-H5
Ea = 144 ± 1 kJ/mol, ΔE = 5 ± 1 kJ/mol

OCOC(=[CH2:1])[CH2:2][CH2:3][OH:4]>>OCOC([CH3:1])=[CH2:2].[CH2:3]=[O:4]
broken C2-C3, O4-H5; formed C1-H5
Ea = 176 ± 1 kJ/mol, ΔE = 75 ± 1 kJ/mol

C=C(CCO)[O:1][CH2:2][OH:3]>>C=C(CCO)[OH:1].[CH2:2]=[O:3]
broken O1-C2, O3-H4; formed O1-H4
Ea = 210 ± 1 kJ/mol, ΔE = 57 ± 1 kJ/mol

C=C(OCO)[CH2:1][CH2:2][OH:3]>>C=C(OCO)[CH:1]=[CH2:2].[OH2:3]
broken C1-H4, C2-O3; formed O3-H4
Ea = 285 ± 1 kJ/mol, ΔE = 44 ± 1 kJ/mol

OCO[C:2](CC[OH:3])=[CH2:1]>>OCO[CH:2]1CC[O:3][CH2:1]1
broken O3-H4; formed C1-O3, C2-H4
Ea = 375 ± 1 kJ/mol, ΔE = -19 ± 1 kJ/mol

CC[C:1](C)(N[NH2:2])[C:3](=O)SC>>CC/[C:1](C)=[NH+]/[NH-:2].CS[CH:3]=O
broken C1-C3, N2-H4; formed C3-H4
Ea = 244 ± 3 kJ/mol, ΔE = 162 ± 3 kJ/mol

CC[C:1](C(=O)SC)([CH3:2])[NH:3]N>>CC/[C:1](C(=O)SC)=[N:3]/N.[CH4:2]
broken C1-C2, N3-H4; formed C2-H4
Ea = 429 ± 3 kJ/mol, ΔE = 33 ± 3 kJ/mol

C/C(=C/[CH3:1])C(Cl)=[S:2]>>C/C(C=[CH2:1])=C(\Cl)[SH:2]
broken C1-H3; formed S2-H3
Ea = 120 ± 2 kJ/mol, ΔE = 20 ± 2 kJ/mol

C/C=C(/C)[C:1](=[S:2])[Cl:3]>>C/C=C(/C)[C:1][S:2][Cl:3]
broken C1-Cl3; formed S2-Cl3
Ea = 168 ± 2 kJ/mol, ΔE = 84 ± 2 kJ/mol

C/C(=[CH:1]/C)[C:2](=S)[Cl:3]>>CC([CH:1](C)[Cl:3])=[C:2]=S
broken C2-Cl3; formed C1-Cl3
Ea = 181 ± 2 kJ/mol, ΔE = 11 ± 2 kJ/mol

C/[CH:1]=C(\C(Cl)=[S:3])[CH3:2]>>C[CH:1]1/C(=C(\Cl)[SH:3])[CH2:2]1
broken C2-H4; formed C1-C2, S3-H4
Ea = 278 ± 9 kJ/mol, ΔE = 96 ± 2 kJ/mol

C[C@H]1C[C@H](/[N:1]=N/[SH:2])O1>>C[C@H]1C[C@H]([NH:1]N=[S:2])O1
broken S2-H3; formed N1-H3
Ea = 121 ± 2 kJ/mol, ΔE = -6 ± 2 kJ/mol

C[C@H:1]1[CH2:2][C@H:3](/N=N/S)[O:4]1>>C[CH:1]=[O:4].S/N=N/[CH:3]=[CH2:2]
broken C1-C2, C3-O4
Ea = 224 ± 9 kJ/mol, ΔE = 29 ± 2 kJ/mol

C[C@H:1]1[CH2:2][C@H:3](/N=N/S)[O:4]1>>C[CH:1]=[CH2:2].S/N=N/[CH:3]=[O:4]
broken C1-O4, C2-C3
Ea = 248 ± 2 kJ/mol, ΔE = 36 ± 2 kJ/mol

C[C:3](C)([O:2][N+:1](=O)/C=C/Br)[CH3:4]>>C[C:3](C)=[O+:2][CH3:4].O=[N:1]/C=C/Br
broken N1-O2, C3-C4; formed O2-C4
Ea = 224 ± 3 kJ/mol, ΔE = -51 ± 3 kJ/mol

C[C:5](C)([O:4][N+:3](=O)/[CH:2]=[CH:1]/Br)[CH3:6]>>Br[C:1]#[CH:2].C[C:5](C)=[O:4].[CH4:6].[O+]#[N:3]
broken C1-H7, C2-N3, N3-O4, C5-C6; formed H7-C6
Ea = 419 ± 3 kJ/mol, ΔE = 128 ± 3 kJ/mol

C#CCC(Cl)[OH:1].O=c1oo[nH][c:3]1=[O:2]>>C#CC[C@@H](Cl)[O:1][C@@:3]1([OH:2])NOOC1=O
broken O1-H4; formed O1-C3, H4-O2
Ea = 148 ± 4 kJ/mol, ΔE = -54 ± 4 kJ/mol

C#CCC(O)Cl.O=c1oo[nH:2]c1=[O:1]>>C#CCC(O)Cl.O=c1oo[n:2]c1[OH:1]
broken N2-H3; formed O1-H3
Ea = 156 ± 4 kJ/mol, ΔE = -53 ± 4 kJ/mol

CC[C@@H](C#N)[C@@H:1]1[SiH2:2][C@@H:3]1F>>CCC(C#N)/[CH:1]=[C:3](\F)[SiH3:2]
broken C1-Si2, C3-H4; formed Si2-H4
Ea = 215 ± 3 kJ/mol, ΔE = -66 ± 3 kJ/mol

CC[C@@H](C#N)[C@@H:1]1[SiH2:2][C@@H:3]1[F:4]>>CCC(C#N)/[CH:1]=[CH:3]\[SiH2:2][F:4]
broken C1-Si2, C3-F4; formed Si2-F4
Ea = 216 ± 3 kJ/mol, ΔE = -281 ± 3 kJ/mol

N#C[C@H](C[CH3:1])[C@H:2]1[C@@H](F)[SiH2:3]1>>N#C[C@@H]1C[CH2:1][SiH2:3][C@H](F)[CH2:2]1
broken C1-H4, C2-Si3; formed C1-Si3, C2-H4
Ea = 278 ± 3 kJ/mol, ΔE = -157 ± 3 kJ/mol

F[C@H]1[SiH2][C@H]1[C@H:3](C#[N:4])[CH2:2][CH3:1]>>F[C@H]1[SiH2][C@H]1[CH:3]=C=[NH:4].[CH2:1]=[CH2:2]
broken C1-H5, C2-C3; formed N4-H5
Ea = 297 ± 3 kJ/mol, ΔE = 227 ± 3 kJ/mol